Calculated reactions (gas phase, electronic energies; relative to separate molecules; from a machine-learned potential, ±0.5 kcal/mol)

# C[Si](C)(C)C1CS1.N

| product | barrier (kcal/mol) | kind |
|---|---|---|
| C.C[Si](C)(N)C1CS1 | 53.6 |  |

# B.FC(F)C1CS1

| product | barrier (kcal/mol) | kind |
|---|---|---|
| FC(F)C1[BH-]2C[S+]21.[H][H] | 38.5 |  |
| F[BH2-][S+]1CC1CF | 42.5 |  |
| F.[BH3-][S+]1C/C1=C\F | 77.8 |  |